[1,4] hydrogen shift, calculated reaction energy and barrier (gas phase, no zero-point energy; closed-shell steps only; from a machine-learned potential)

(reaction energy, barrier; kcal/mol)
CC1(C(=N)N)C=CN1 | CC1(C(N)=[NH2+])C=C[N-]1 | +31.6 ± 0.6 | 32.2 ± 0.6
C[CH+]CCC#N | C/C=C/CC#[NH+] | -22.3 ± 0.4 | 30.2 ± 0.4
CS/C([O-])=C/c1cccs1 | [CH2-]SC(=O)Cc1cccs1 | +36.8 ± 0.7 | 43.0 ± 0.7
O=Cc1cncs1 | O/C=C1\[C]N=CS1 | +61.8 ± 0.6 | 62.5 ± 0.6
C=C=C1C[C@H](C)[C@H](CCN)O1 | C=C[C-]1CC(C)C(CCN)=[O+]1 | +22.1 ± 2.1 | 74.8 ± 0.8
C[CH+]CC1CO1 | CCCC1C=[O+]1 | -4.2 ± 0.2 | 11.6 ± 0.2
N=C(N)CS | NC(=[NH2+])C[S-] | +13.7 ± 0.4 | 14.5 ± 0.4
CO/C(C)=C/NP | COC(C)/C=[NH+]\[PH-] | +14.3 ± 0.5 | 40.4 ± 0.5
C=C(SN)C(OC)OC | COC(OC)C(C)=S=N | +14.4 ± 0.6 | 80.2 ± 0.7
CC(=O)c1cncs1 | C=C([O-])C1=[S+]C=NC1 | +61.4 ± 2.1 | 83.6 ± 0.6
C=C(C)C[C+](C)COC | C=[O+]CC(C)CC(=C)C | +1.1 ± 0.4 | 26.8 ± 0.4
C=C=C(C)N[SiH](C)C | C=C[C-](C)[NH+]=[Si](C)C | +19.1 ± 2.1 | 35.3 ± 0.6